Computed activation energies (gas phase, no zero-point energy; closed-shell steps only; from a machine-learned potential)

reaction, barrier (kcal/mol)
NC1=NNC(O)(F)C1=O>>F.NC1=NNC(=O)C1=O,27.1 ± 0.6
NC1=NNC(O)(F)C1=O>>N/N=C(/N)C(=O)C(=O)F,37.0 ± 0.6
NC1=NNC(O)(F)C1=O>>NC1=[NH+]NC([O-])(F)C1=O,56.8 ± 0.6
NC1=NNC(O)(F)C1=O>>N=NC(N)C(=O)C(=O)F,62.4 ± 0.6
NC1=NNC(O)(F)C1=O>>N=C1NNC(O)(F)C1=O,65.3 ± 0.6
NC1=NNC(O)(F)C1=O>>N=N/C(N)=C1/OC1(O)F,66.2 ± 0.6
CC(=O)[C@@H]1S[C@H]1C>>CC(=O)/C=C(/C)S,55.7 ± 2.1
CC(=O)[C@@H]1S[C@H]1C>>C/C=C(\S)C(C)=O,57.3 ± 2.1
CC(=O)[C@@H]1S[C@H]1C>>C=CC(S)C(C)=O,61.1 ± 0.5
CC(=O)[C@@H]1S[C@H]1C>>C/C(O)=C1/SC1C,67.9 ± 0.5
CCC(=N)C1(CCl)[BH2-][O+]=C1C>>BOC(=C)/C(CCl)=C(\N)CC,21.6 ± 0.8
CCC(=N)C1(CCl)[BH2-][O+]=C1C>>CCC(=N)[C@@]1(CCl)BO[C@H]1C,36.1 ± 0.8
CNC1CNCO1>>C=[NH+][CH2-].CNC=O,48.5 ± 0.5
CNC1CNCO1>>C=NCC(O)NC,53.7 ± 0.5
CNC1CNCO1>>C/N=C\CNCO,62.7 ± 0.5
CNC1CNCO1>>CN/C=C/NCO,66.2 ± 0.5
CNC1CNCO1>>C1=COCN1.CN,70.4 ± 0.5
CNC1CNCO1>>C/N=C/OCNC,101.3 ± 0.5
CC(C)=NC(C)(S)[SiH](C)C>>C=C(C)/N=C(/C)[SiH](C)C.S,47.3 ± 0.7
CC(C)=NC(C)(S)[SiH](C)C>>C/C(=N/C(C)C)S[SiH](C)C,51.6 ± 0.7
CC(C)=NC(C)(S)[SiH](C)C>>CC(C)=NC(C)=[Si](C)C.S,56.7 ± 0.7
CC(C)=NC(C)(S)[SiH](C)C>>CC(C)N1C(C)(S)[Si]1(C)C,61.6 ± 0.7
CC(C)=NC(C)(S)[SiH](C)C>>C.C=C(C)/N=C(\S)[SiH](C)C,76.6 ± 0.7
CC(C)=NC(C)(S)[SiH](C)C>>C.CC(C)=NC(=S)[SiH](C)C,76.8 ± 2.2
CCCCN(C)OCF>>CCC/C=N/C.OCF,55.3 ± 0.6
CCCCN(C)OCF>>C=NCCCC.OCF,56.4 ± 0.6
CCCCN(C)OCF>>CCCCNC.O=CF,56.5 ± 2.1
CCCCN(C)OCF>>C=CCC.CNOCF,80.7 ± 0.6
C#CC(=C=O)C(N)N>>C#C/C(=C\N)C(N)=O,18.0 ± 0.6
C#CC(=C=O)C(N)N>>C#CC1=C([O-])NC1[NH3+],45.5 ± 0.6
C#CC(=C=O)C(N)N>>C#C[C@@H]1C(=O)N[C@H]1N,62.4 ± 0.6
CC(F)=C1COC1>>C=C=C1COC1.F,72.7 ± 0.5